Computed reactions and their energies (electronic energies, gas phase; products apart; ±0.6 kcal/mol)

reaction, reaction energy (kcal/mol)
C[C@@]1(F)O[C@@H](N)CS1>>CC(=O)SC[C]N.F  44.7
C[C@@]1(F)O[C@@H](N)CS1>>C=C1OC(N)CS1.F  19.4
C[C@@]1(F)O[C@@H](N)CS1>>C=C(F)SCC(N)O  26.2
C[C@@]1(F)O[C@@H](N)CS1>>CSC(C)(F)OC=N  18.1